Lowest calculated barriers found (electronic energies, gas phase; reactants and products apart; closed-shell steps only)

Reactions of C=CC(C)(CP)N(C)OC
1. C=CC(C)(CP)N=C.CO; barrier 59 ± 1 kcal/mol; ΔE -15 ± 1 kcal/mol
2. CON(C)[C@@]1(C)CP[C@H]1C; barrier 76 ± 1 kcal/mol; ΔE -9 ± 1 kcal/mol

Reactions of CC1(C)OCNC1CO
1. C=NC(CO)C(C)(C)O; barrier 68 ± 1 kcal/mol; ΔE 9 ± 1 kcal/mol
2. C=C(C)C(CO)NCO; barrier 70 ± 1 kcal/mol; ΔE 15 ± 1 kcal/mol
3. CC(C)C(CO)NC=O; barrier 86 ± 2 kcal/mol; ΔE -13 ± 1 kcal/mol
4. C=O.CC1(C)CNCO1; barrier 98 ± 1 kcal/mol; ΔE 21 ± 1 kcal/mol
5. CC(C)OC/N=C\CO; barrier 114 ± 1 kcal/mol; ΔE 21 ± 1 kcal/mol
6. C[C@@H]1C[C@H](CO)NCO1; barrier 124 ± 2 kcal/mol; ΔE -3 ± 1 kcal/mol

Reactions of CC=C=C(Br)/N=C/C
1. C/C=C1/C(Br)=NC1C; barrier 31 ± 1 kcal/mol; ΔE -10 ± 1 kcal/mol
2. CC#C/C(Br)=N\CC; barrier 44 ± 1 kcal/mol; ΔE 0 ± 1 kcal/mol
3. C=C/N=C(Br)\C=C/C; barrier 62 ± 1 kcal/mol; ΔE -12 ± 1 kcal/mol
4. C=CC1=C(Br)N1CC; barrier 63 ± 1 kcal/mol; ΔE 44 ± 1 kcal/mol
5. C=CNC(Br)=C=CC; barrier 71 ± 1 kcal/mol; ΔE 8 ± 1 kcal/mol

Reactions of NO[C@@H]1N[C@@H]1O.O=CCN1C=N1
1. C=CO.NO[C@@H]1N[C@@H]1OC1N=N1; barrier 37 ± 1 kcal/mol; ΔE -9 ± 1 kcal/mol

Reactions of CN(C)C1CCCC=C1F
1. C=NC.FC1=CCCCC1; barrier 53 ± 1 kcal/mol; ΔE 13 ± 1 kcal/mol
2. C=C.C=C/C(F)=C\N(C)C; barrier 70 ± 1 kcal/mol; ΔE 45 ± 1 kcal/mol
3. CN(C)[C@@H]1[C@@H]2CCC[C@@]21F; barrier 87 ± 2 kcal/mol; ΔE 10 ± 1 kcal/mol
4. CN1C[C@@]2(F)CCCC[C@@H]12; barrier 103 ± 1 kcal/mol; ΔE -4 ± 1 kcal/mol

Reactions of OC(=S)[C@@]1(CCl)C[C@H]1F
1. O=C(S)[C@@]1(CCl)C[C@H]1F; barrier 29 ± 1 kcal/mol; ΔE -1 ± 1 kcal/mol
2. OC(=S)/C(=C\CF)CCl; barrier 55 ± 1 kcal/mol; ΔE -7 ± 1 kcal/mol
3. OC(=S)/C(=C\Cl)CCF; barrier 62 ± 2 kcal/mol; ΔE -7 ± 1 kcal/mol
4. O=C1SC1(CCl)CCF; barrier 64 ± 1 kcal/mol; ΔE -3 ± 1 kcal/mol
5. F.OC(=S)C1(CCl)C=C1; barrier 87 ± 1 kcal/mol; ΔE 33 ± 1 kcal/mol

Reactions of C=C[C@@]1(Cl)CN[C@@H](N)C1
1. C=CC1=CNC(N)C1.Cl; barrier 48 ± 1 kcal/mol; ΔE 9 ± 1 kcal/mol
2. C=CC1=CC(N)NC1.Cl; barrier 51 ± 1 kcal/mol; ΔE 14 ± 1 kcal/mol
3. C=CC(Cl)(CN)CC=N; barrier 57 ± 1 kcal/mol; ΔE 11 ± 1 kcal/mol
4. C=C=C1CNC(N)C1.Cl; barrier 57 ± 1 kcal/mol; ΔE 30 ± 1 kcal/mol
5. C=CC1(Cl)CC=NC1.N; barrier 60 ± 1 kcal/mol; ΔE 11 ± 1 kcal/mol
6. C=CC1(Cl)C=CNC1.N; barrier 62 ± 1 kcal/mol; ΔE 17 ± 1 kcal/mol
7. Cl[C@@]12CCN[C@@H](C1)NC2; barrier 69 ± 1 kcal/mol; ΔE -10 ± 1 kcal/mol
8. C=CC(C)(Cl)CNC=N; barrier 74 ± 1 kcal/mol; ΔE 0 ± 1 kcal/mol

Reactions of CC(Cl)C#CC1=C(O)C1
1. C=C([C]O)C#CC(C)Cl; barrier 32 ± 1 kcal/mol; ΔE 9 ± 1 kcal/mol
2. CC(=C=O)C#CC(C)Cl; barrier 59 ± 1 kcal/mol; ΔE -39 ± 1 kcal/mol
3. C[C@@H](Cl)C#C[C@H]1CC1=O; barrier 67 ± 1 kcal/mol; ΔE -17 ± 1 kcal/mol
4. C=C(O)C#C/C=C(/C)Cl; barrier 73 ± 1 kcal/mol; ΔE -38 ± 1 kcal/mol
5. CC(Cl)=C=C=C1CC1O; barrier 74 ± 1 kcal/mol; ΔE -3 ± 1 kcal/mol
6. CC(Cl)C=C=C1C=C1O; barrier 76 ± 1 kcal/mol; ΔE 4 ± 1 kcal/mol